Isomers by computed energy, kcal/mol (gas phase, electronic energies; best shapes found; machine-learned potential)

CC=C=CN=C=NC  0.0
C=NC(N)=C=C=CC  6.4 ± 0.6
CC=C=C1N/C1=N\C  31.2 ± 0.6

N#Cc1c(SS)cnn1S  0.0
N#Cc1c(SS)c[nH][n+]1[S-]  7.8 ± 0.7
N#CC1=C(SS)CN=[N+]1[S-]  24.2 ± 0.7
N#C/C(N=S)=C(/C=N)SS  27.9 ± 2.1
N#CC1=C(SS)C2NN1S2  61.8 ± 0.7

C[C@H]1CCN(C(C)(C)S)[C@H]1C  0.0
CCN1[C@H](C)[C@@H](C)C[C@]1(C)S  1.2 ± 0.8
C=CC(C)N(CC)C(C)(C)S  28.0 ± 0.8

CC/N=C(/F)S  0.0
CC/N=C(\F)S  0.1 ± 0.4
C/C=N/C(F)S  3.4 ± 0.4
CCN1SC1F  21.6 ± 0.4
CCN(F)C=S  43.6 ± 0.4
CC/N=[S+]/[CH-]F  47.4 ± 0.4

C/C=C1/CCNC1=O  0.0
C/C=C1/CCN=C1O  11.4 ± 0.6
C/C=C/CCN=C=O  11.7 ± 0.6
C=CC1=C(O)NCC1  23.1 ± 0.6
C/C=C(\C=O)CC=N  29.3 ± 0.6
CCC1=C([O-])[NH+]=CC1  34.5 ± 0.6
C=CC(=C=O)CCN  36.3 ± 0.6
C/C=C1/[CH-]C[NH2+]C1=O  71.8 ± 2.1

CN[C@]1(C)NOC[C@@H]1C=O  0.0
CNC1(C)NOC=C1CO  6.9 ± 0.7
CN[C@]1(C)NOC[C@@]12CO2  21.9 ± 0.7
C/N=C(\C)C1(CON)CO1  31.4 ± 0.7

C=CC1=C(C)OC(C)C1  0.0
C=C1OC(C)C/C1=C/C  4.8 ± 0.4
C=C/C(=C/CC)C(C)=O  7.3 ± 0.4
C=CCC(C=C)C(C)=O  10.5 ± 0.4

N#C/C=C\C1[SiH2]C1=C=O  0.0
O=C1N=C=CC=CC1=[SiH2]  19.4 ± 0.8
O=C1N=C=CC=C=C1[SiH3]  28.3 ± 0.8
OC1=C2[SiH2]C2=CC=C=N1  33.9 ± 0.8

CC(C)C=C=CC=C=O  0.0
CC(C)C#CCC=C=O  2.4 ± 0.4
C=C(O)C=C=C=C(C)C  6.2 ± 0.4
CC(C)C#CC1C=C1O  41.1 ± 0.4

CC(C)[SiH]1OC(=O)CC1(C)C  0.0
CC(C)[SiH]1OC(O)=CC1(C)C  21.4 ± 0.8
CC(C)[SiH](O)C(C)(C)C=C=O  26.9 ± 0.8
CC(C)[Si@]1(O)[C@H](C=O)C1(C)C  31.6 ± 0.8